Isomers by computed energy, kJ/mol (gas phase, no zero-point energy; best shapes found; from a machine-learned potential, ±2 kJ/mol)

C=C1COC(Cl)C1 < C=C(C)C(Cl)C=O < ClCC1=CCOC1 < C=C1COCC1Cl < C=C(Cl)C(=C)CO
0, 9, 20, 24, 45

CN1[C@@H]2C[C@H](O)[C@H]1NS2 < C[C@@H]1SN[C@H](C=O)N1C < CC1SN/C(=C\O)N1C < C=NC(C)SN/C=C/O < C[C@@H]1SN2[C@H]([C@@H]2O)N1C
0, 21, 45, 99, 109